Calculated reactions, lowest barriers found (gas phase, no zero-point energy; products apart; closed-shell steps only)

**C=CCC1(SC)CCO1**
  C=CCC(=C)SC.C=O   activation energy 56 ± 1 kcal/mol, ΔE 15 ± 1 kcal/mol  (retro-[2+2] cycloaddition)
  C=CCC1=CCO1.CS   activation energy 62 ± 1 kcal/mol, ΔE 29 ± 1 kcal/mol  (loss of methanethiol)
  C=C/C=C(/CCO)SC   activation energy 62 ± 1 kcal/mol, ΔE -10 ± 1 kcal/mol
  C=C.C=CCC(=O)SC   activation energy 63 ± 1 kcal/mol, ΔE -3 ± 1 kcal/mol  (retro-[2+2] cycloaddition)
  C=CC/C(=C\CO)SC   activation energy 94 ± 1 kcal/mol, ΔE -3 ± 1 kcal/mol
**CCC1(C)NCC1=S**
  C=C=S.CCC(C)=N   activation energy 51 ± 2 kcal/mol, ΔE 13 ± 1 kcal/mol  (retro-[2+2] cycloaddition)
  CCC1(C)[C]SCN1   activation energy 52 ± 2 kcal/mol, ΔE 21 ± 1 kcal/mol  ([1,2] shift of a group)
  CCC1(C)NC[C]S1   activation energy 52 ± 2 kcal/mol, ΔE 21 ± 1 kcal/mol  ([1,2] shift of a group)
  CC[C@@]1(C)N2C[C@]21S   activation energy 56 ± 1 kcal/mol, ΔE 23 ± 1 kcal/mol
  C/C=C(\C)NCC=S   activation energy 58 ± 1 kcal/mol, ΔE 1 ± 1 kcal/mol
  C=C(CC)NCC=S   activation energy 67 ± 1 kcal/mol, ΔE 0 ± 1 kcal/mol
**N=C(O)/C=N\N=N/C#CS**
  N#C/C(S)=C\C(=N)O.N#N   activation energy 26 ± 1 kcal/mol, ΔE -107 ± 1 kcal/mol  (loss of nitrogen)